Calculated reactions (electronic energies, gas phase; relative to separate molecules; ±2 kcal/mol)

CCSC1[NH:3][S:4]1.N/[CH:1]=C(\O)[PH:2]Cl>>CCS[C@H]([NH:3][C@@H:1](N)/C(O)=[P:2]/Cl)[SH:4]
broken P2–H5, N3–S4; formed C1–N3, H5–S4
Ea = 40.9 kcal/mol